Calculated reactions, lowest barriers found (gas phase, no zero-point energy; reactants and products apart; closed-shell steps only; ±1.7 kJ/mol)

Reactant: CO.COCCOCOC
Product: COCOCC(C)OC.O
Barrier: 423 kJ/mol
Reaction energy: -64 kJ/mol